Loss of ethanol, calculated (gas phase, electronic energies; products apart; closed-shell steps only; machine-learned potential)

(reaction energy, barrier; kJ/mol)
- CCO[C@@]1(N)C[C@@H](C)O1 → CC1CC(=N)O1.CCO: +50 ± 3, 206 ± 3
- C/C=C(/CC)C(=O)OCC → C=CC(=C=O)CC.CCO: +165 ± 2, 251 ± 2
- C/C=C/CNOCC → C/C=C/C=N.CCO: -103 ± 2, 251 ± 2
- CCC/C(N)=C(/C=O)OCC → CCCC(N)=C=C=O.CCO: +108 ± 3, 394 ± 3